Lowest calculated barriers found (gas phase, electronic energies; reactants and products apart; closed-shell steps only)

C#CN(C)OC#CC#N
* C#CN(C)C(=C=O)C#N, Ea = 28 ± 3 kJ/mol; ΔE -261 ± 3 kJ/mol

* * *

BrP12=C3CC31O2.C/C(O)=N\N
* C[C@](O)(N=N)[C@@]12C[C@@H]1P(Br)O2, Ea = 4 ± 3 kJ/mol; ΔE -302 ± 3 kJ/mol
* CC(=O)N(N)P(Br)C1CC1=O, Ea = 46 ± 3 kJ/mol; ΔE -340 ± 3 kJ/mol

* * *

O=C(F)NC1=CC[BH-]2[SH+]C21
* O=C(F)NC1=CSBCC1, Ea = 128 ± 3 kJ/mol; ΔE -90 ± 3 kJ/mol
* F.O=C=NC1=CC[BH-]2[SH+]C21, Ea = 194 ± 3 kJ/mol; ΔE 67 ± 3 kJ/mol
* O[C@]1(F)NC2=CCB[C@H]2S1, Ea = 220 ± 3 kJ/mol; ΔE 84 ± 3 kJ/mol
* O/C(F)=N/C1=CC[BH-]2[SH+]C21, Ea = 231 ± 3 kJ/mol; ΔE 83 ± 3 kJ/mol
* F.O=C1NC2=CCBC2S1, Ea = 252 ± 3 kJ/mol; ΔE 38 ± 3 kJ/mol

* * *

CC1(C(=O)Br)NOO1
* CC([O-])([NH+]=O)C(=O)Br, Ea = 49 ± 9 kJ/mol; ΔE -130 ± 2 kJ/mol
* CC(=O)C(=O)Br.N=O, Ea = 50 ± 9 kJ/mol; ΔE -176 ± 2 kJ/mol

* * *

COC(OC)[SiH2]C(C)N=O
* C/C=N\O[SiH2]C(OC)OC, Ea = 121 ± 3 kJ/mol; ΔE -152 ± 3 kJ/mol
* COC[Si@H](OC)[C@@H](C)N=O, Ea = 173 ± 3 kJ/mol; ΔE -155 ± 3 kJ/mol
* COC(OC)[SiH]1C(C)[NH+]1[O-], Ea = 187 ± 3 kJ/mol; ΔE 84 ± 3 kJ/mol
* COC(OC)[SiH2]/C(C)=N\O, Ea = 220 ± 3 kJ/mol; ΔE -68 ± 3 kJ/mol
* CO.CO/C=[SiH]\C(C)N=O, Ea = 264 ± 3 kJ/mol; ΔE 164 ± 3 kJ/mol
* CC(N=O)[SiH2]C=O.COC, Ea = 307 ± 3 kJ/mol; ΔE 58 ± 3 kJ/mol
* CC[SiH](N=O)C(OC)OC, Ea = 309 ± 9 kJ/mol; ΔE -20 ± 9 kJ/mol

* * *

[CH2+]/C=C/CC(C)(C)C
* [CH2+]/C=C/CCC(C)C, Ea = 132 ± 1 kJ/mol; ΔE 8 ± 1 kJ/mol
* C=CC(C)C[C+](C)C, Ea = 137 ± 1 kJ/mol; ΔE -2 ± 1 kJ/mol
* C=CC(CC)[C+](C)C, Ea = 155 ± 1 kJ/mol; ΔE -20 ± 1 kJ/mol

* * *

CC(C)=C1CC[SiH](C)O1
* CC(C)C1=[O+][Si-](C)CC1, Ea = 286 ± 3 kJ/mol; ΔE 185 ± 3 kJ/mol

* * *

CCC(=N)S.N/C(F)=C\[SiH3]
* CCC(=N)S.N=C(F)C[SiH3], Ea = 60 ± 3 kJ/mol; ΔE -27 ± 3 kJ/mol
* CC[C@](N)(S)[C@@H]([SiH3])C(=N)F, Ea = 79 ± 3 kJ/mol; ΔE -76 ± 3 kJ/mol
* CCC(=S)N[C@H]([SiH3])[C@@H](N)F, Ea = 161 ± 3 kJ/mol; ΔE -111 ± 3 kJ/mol
* CC[C@H](S)N[C@](N)(F)C=[SiH2], Ea = 172 ± 3 kJ/mol; ΔE 25 ± 3 kJ/mol
* CCC(=N)N/C(F)=C\[SiH3].S, Ea = 196 ± 3 kJ/mol; ΔE 0 ± 3 kJ/mol
* CC[C@H](S)N[C@@H]([SiH3])C(=N)F, Ea = 214 ± 3 kJ/mol; ΔE -46 ± 3 kJ/mol